Loss of hydrogen fluoride, calculated reaction energy and barrier (electronic energies, gas phase; products apart; closed-shell steps only; ±0.6 kcal/mol)

(reaction energy, barrier; kcal/mol)
C[C@]1(F)CO[C@H]1C=O>>CC1=COC1C=O.F  17.1  70.9
CC1=C(C(C)(N)F)N1>>CC1=NC/1=C(\C)N.F  -3.2  33.9
O=C(F)C1=C(Cl)C1>>F.O=C=C1C=C1Cl  47.0  70.4
CP(S)CF>>C=P(C)=S.F  8.8  43.3
C[C@H]1OC[C@](F)(S)O1>>CC1OCC(=S)O1.F  3.4  36.9
C#CC(C)=C=C(C)F>>C#CC(C)=C=C=C.F  18.9  67.9
C=C(N)C(O)(F)OC(C)=S>>C=C(N)C(=O)OC(C)=S.F  4.9  42.0
CC(C)(F)C(=C=O)CCl>>C=C(C)C(=C=O)CCl.F  14.0  52.0
CPC(=O)F>>CP=C=O.F  17.7  49.0
CC[C@H](O)[C@H](F)CCl>>CC/C(O)=C/CCl.F  6.9  65.3